Easiest reactions found, calculated (gas phase, no zero-point energy; products apart)

{"reactant": "CC(=O)NCOP(=O)(O)O", "reactions_kcal_mol": [{"product": "C=NC(C)=O.O=P(O)(O)O", "reaction_energy": 30.8, "barrier": 28.6, "error": 0.7}, {"product": "C/C(O)=N/COP(=O)(O)O", "reaction_energy": 16.4, "barrier": 30.6, "error": 0.7}]}

---

{"reactant": "CP(C)COP(=O)(O)O", "reactions_kcal_mol": [{"product": "CP(C)C[OH+]P(=O)([O-])O", "reaction_energy": 28.5, "barrier": 43.6, "error": 0.6, "type": "[1,3] hydrogen shift"}, {"product": "CP(C)COP(=O)([O-])[OH2+]", "reaction_energy": 30.0, "barrier": 46.1, "error": 0.6, "type": "[1,3] hydrogen shift"}, {"product": "CP(C)C1OP1(O)(O)O", "reaction_energy": 42.2, "barrier": 63.2, "error": 0.7}, {"product": "CP1COP(O)(O)(O)C1", "reaction_energy": 29.7, "barrier": 64.6, "error": 0.6}, {"product": "C.CP1COP(=O)(O)O1", "reaction_energy": -2.7, "barrier": 66.1, "error": 0.6, "type": "loss of methane"}, {"product": "CP(C)C=O.O=[PH](O)O", "reaction_energy": 39.3, "barrier": 94.4, "error": 0.7}]}

---

{"reactant": "O=P(O)(O)OCc1ccc(F)cc1", "reactions_kcal_mol": [{"product": "C=C1C=CC(F)=CC1OP(=O)(O)O", "reaction_energy": 28.9, "barrier": 47.4, "error": 0.9, "type": "[3,3] sigmatropic shift"}, {"product": "O=P1(O)OCC2(C=CC(F)=CC2)O1", "reaction_energy": 26.2, "barrier": 63.5, "error": 1.0}]}

---

{"reactant": "O=P(O)(O)OCC(F)F", "reactions_kcal_mol": [{"product": "O=P([O-])(O)[OH+]CC(F)F", "reaction_energy": 28.8, "barrier": 44.2, "error": 0.6, "type": "[1,3] hydrogen shift"}, {"product": "OP1(O)(O)OC1C(F)F", "reaction_energy": 42.8, "barrier": 57.2, "error": 0.6}, {"product": "OP1(O)(O)OCC1(F)F", "reaction_energy": 34.0, "barrier": 61.2, "error": 0.7}, {"product": "C=C(F)F.O=P(O)(O)O", "reaction_energy": 16.2, "barrier": 62.7, "error": 0.6}, {"product": "F.O=P(O)(O)O/C=C/F", "reaction_energy": 24.1, "barrier": 74.2, "error": 0.6, "type": "loss of hydrogen fluoride"}, {"product": "F.O=P(O)(O)O/C=C\\F", "reaction_energy": 23.0, "barrier": 76.3, "error": 0.6, "type": "loss of hydrogen fluoride"}, {"product": "O=P(O)(O)OC(F)CF", "reaction_energy": 3.2, "barrier": 76.5, "error": 0.6}]}

---

{"reactant": "C=CCOP(=O)(O)O", "reactions_kcal_mol": [{"product": "C=CC[OH+]P(=O)([O-])O", "reaction_energy": 28.9, "barrier": 42.8, "error": 0.6, "type": "[1,3] hydrogen shift"}, {"product": "C=CCOP(=O)([O-])[OH2+]", "reaction_energy": 31.7, "barrier": 44.9, "error": 0.6, "type": "[1,3] hydrogen shift"}, {"product": "OP12(O)OCC1CO2", "reaction_energy": 31.6, "barrier": 51.6, "error": 0.6}, {"product": "CC1COP(=O)(O)O1", "reaction_energy": -9.3, "barrier": 52.1, "error": 0.6}, {"product": "O=P1(O)OCCCO1", "reaction_energy": -9.2, "barrier": 52.9, "error": 0.6}, {"product": "C=C=C.O=P(O)(O)O", "reaction_energy": 23.9, "barrier": 57.6, "error": 0.6}, {"product": "C=CC1OP1(O)(O)O", "reaction_energy": 42.0, "barrier": 57.9, "error": 0.6}, {"product": "OP1(O)(O)C=CCO1", "reaction_energy": 23.2, "barrier": 58.9, "error": 0.6}]}

---

{"reactant": "O=P(O)(O)OC[SiH3]", "reactions_kcal_mol": [{"product": "O[PH]1(O)OC[SiH2]O1", "reaction_energy": 4.6, "barrier": 34.4, "error": 0.5}, {"product": "OP1(O)(O[SiH3])CO1", "reaction_energy": 19.4, "barrier": 36.5, "error": 0.5}, {"product": "C[SiH2]OP(=O)(O)O", "reaction_energy": -51.9, "barrier": 56.6, "error": 0.5}, {"product": "COP(=O)(O)O[SiH3]", "reaction_energy": -27.1, "barrier": 60.3, "error": 0.5}]}

---

{"reactant": "O=P(O)(O)OCCl", "reactions_kcal_mol": [{"product": "O=P([O-])([OH2+])OCCl", "reaction_energy": 31.4, "barrier": 44.7, "error": 0.5, "type": "[1,3] hydrogen shift"}, {"product": "O=P([O-])(O)[OH+]CCl", "reaction_energy": 31.7, "barrier": 45.0, "error": 0.5, "type": "[1,3] hydrogen shift"}, {"product": "C=O.O=P(O)(O)Cl", "reaction_energy": 23.5, "barrier": 58.0, "error": 0.5, "type": "loss of formaldehyde"}, {"product": "OP1(O)(O)OC1Cl", "reaction_energy": 41.4, "barrier": 58.7, "error": 0.5}]}

---

{"reactant": "O=P(O)(O)OCB(O)O", "reactions_kcal_mol": [{"product": "OB1COP(O)(O)(O)O1", "reaction_energy": 6.7, "barrier": 22.6, "error": 0.7}, {"product": "OB(O)OP1(O)(O)CO1", "reaction_energy": 18.8, "barrier": 38.3, "error": 0.6}, {"product": "O=P([O-])(O)[OH+]CB(O)O", "reaction_energy": 25.2, "barrier": 47.8, "error": 0.6, "type": "[1,3] hydrogen shift"}, {"product": "O=P([O-])([OH2+])OCB(O)O", "reaction_energy": 34.5, "barrier": 50.8, "error": 0.6, "type": "[1,3] hydrogen shift"}, {"product": "OB(O)C1OP1(O)(O)O", "reaction_energy": 42.7, "barrier": 61.5, "error": 0.6}]}

---

{"reactant": "O=P(O)(O)OCO", "reactions_kcal_mol": [{"product": "C=O.O=P(O)(O)O", "reaction_energy": 16.7, "barrier": 19.7, "error": 0.5, "type": "loss of formaldehyde"}, {"product": "O=P([O-])([OH2+])OCO", "reaction_energy": 32.4, "barrier": 45.2, "error": 0.5, "type": "[1,3] hydrogen shift"}]}

---

{"reactant": "O=P(O)(O)OCC1CCC1", "reactions_kcal_mol": [{"product": "O=P([O-])(O)[OH+]CC1CCC1", "reaction_energy": 28.8, "barrier": 43.4, "error": 0.7, "type": "[1,3] hydrogen shift"}, {"product": "O=CC1CCC1.O=[PH](O)O", "reaction_energy": 39.2, "barrier": 96.9, "error": 0.7}]}

---

{"reactant": "NCOP(=O)(O)O", "reactions_kcal_mol": [{"product": "C=N.O=P(O)(O)O", "reaction_energy": 18.1, "barrier": 16.1, "error": 0.5}, {"product": "OP1(O)(O)NCO1", "reaction_energy": 23.6, "barrier": 44.1, "error": 0.5}]}

---

{"reactant": "O=P(O)(O)OCC1CC1", "reactions_kcal_mol": [{"product": "O=P([O-])(O)[OH+]CC1CC1", "reaction_energy": 27.8, "barrier": 43.4, "error": 0.6, "type": "[1,3] hydrogen shift"}, {"product": "C=C1CC1.O=P(O)(O)O", "reaction_energy": 25.4, "barrier": 54.5, "error": 0.6}, {"product": "OP1(O)(O)OCC2CC21", "reaction_energy": 22.3, "barrier": 61.0, "error": 0.7}, {"product": "CCC1COP(=O)(O)O1", "reaction_energy": -13.6, "barrier": 62.1, "error": 0.6}, {"product": "CC/C=C/OP(=O)(O)O", "reaction_energy": -6.1, "barrier": 75.8, "error": 2.1}]}